Reactions found by calculation (gas phase, electronic energies; reactants and products apart; closed-shell steps only; from a machine-learned potential)

NO[CH:1]1[CH2:2][O:3][C:4]1=O>>NO[CH:1]=[CH2:2].O=[C:4]=[O:3]
broken C1–C4, C2–O3
activation energy 188 ± 2 kJ/mol   reaction energy -77 ± 2 kJ/mol

O=[C:3]1C(O[NH2:1])C[O:2]1>>O=[C:3]1C(C[OH:2])O[NH:1]1
broken N1–H4, O2–C3; formed N1–C3, O2–H4
activation energy 221 ± 2 kJ/mol   reaction energy 7 ± 2 kJ/mol

NO[CH:1]1[CH2:2][O:3][C:4]1=O>>NO[CH:1]=[C:4]=O.[CH2:2]=[O:3]
broken C1–C2, O3–C4
activation energy 240 ± 2 kJ/mol   reaction energy 186 ± 2 kJ/mol

O=C1OC[CH:2]1O[NH2:1]>>[O-]C1=[C:2](O[NH3+:1])CO1
broken C2–H3; formed N1–H3
activation energy 254 ± 2 kJ/mol   reaction energy 252 ± 2 kJ/mol

NO[CH:1]1C[O:2][C:3]1=O>>NO[C:1](C[OH:2])=[C:3]=O
broken C1–H4, O2–C3; formed O2–H4
activation energy 342 ± 2 kJ/mol   reaction energy 87 ± 2 kJ/mol

NO[CH:1]1COC1=[O:2]>>NO[C:1]1=C([OH:2])OC1
broken C1–H3; formed O2–H3
activation energy 400 ± 2 kJ/mol   reaction energy 150 ± 2 kJ/mol

CO[CH2:3]/C=[CH:4]\Cl.NC(F)O[CH:1]=[O:2]>>CO/[CH:3]=C\[C@H:4](Cl)[C@@H:1](O[C@@H](N)F)[OH:2]
broken C3–H5; formed C1–C4, O2–H5
activation energy 213 ± 4 kJ/mol   reaction energy -31 ± 4 kJ/mol

C[CH:2]([CH3:1])[N:3](C)C1=[N:4]SCO1>>C/[N:3]=C1\OCS[NH:4]1.C[CH:2]=[CH2:1]
broken C1–H5, C2–N3; formed N4–H5
activation energy 233 ± 3 kJ/mol   reaction energy 127 ± 3 kJ/mol

C[CH:2]([CH3:1])[N:3](C)C1=[N:4]SCO1>>C/[N:3]=C1/OCS[NH:4]1.C[CH:2]=[CH2:1]
broken C1–H5, C2–N3; formed N4–H5
activation energy 245 ± 3 kJ/mol   reaction energy 137 ± 3 kJ/mol

CC(C)N(C)[C:1]1=NS[CH2:2]O1>>CC(C)N(C)[CH:1]1N=[S+][CH-:2]O1
broken C2–H3; formed C1–H3
activation energy 311 ± 3 kJ/mol   reaction energy 154 ± 3 kJ/mol

CC(C)N(C)[C:1]1=NS[CH2:2][O:3]1>>CC(C)N(C)/[CH:1]=N/S[CH:2]=[O:3]
broken C1–O3, C2–H4; formed C1–H4
activation energy 322 ± 3 kJ/mol   reaction energy 9 ± 3 kJ/mol

CC(C)[N:1](C1=[N:3]SCO1)[CH3:2]>>CC(C)/[N:1]=C1\OCS[N:3]1[CH3:2]
broken N1–C2; formed C2–N3
activation energy 349 ± 3 kJ/mol   reaction energy 24 ± 3 kJ/mol

C([CH2:3][CH:1](Cc1cccs1)N=[O:2])=[CH2:4]>>C(=[CH2:3])[CH2:4][O:2]/N=[CH:1]/Cc1cccs1
broken C1–C3; formed O2–C4
activation energy 173 ± 4 kJ/mol   reaction energy -22 ± 4 kJ/mol

C=CC[CH:2](N=[O:3])[CH2:1]c1scc[cH:4]1>>C=CC/[CH:2]=N\[O:3][CH:4]1C=CSC1=[CH2:1]
broken C1–C2; formed O3–C4
activation energy 173 ± 4 kJ/mol   reaction energy 54 ± 4 kJ/mol

O=N[CH:2]([CH2:1]c1cccs1)[CH2:3]C=[CH2:4]>>C(=[CH2:3])[CH3:4].O=N/[CH:2]=[CH:1]/c1cccs1
broken C1–H5, C2–C3; formed C4–H5
activation energy 214 ± 4 kJ/mol   reaction energy 68 ± 9 kJ/mol

c1csc(C[CH:1](C[CH:3]=[CH2:4])N=[O:2])c1>>c1csc(C[C:1]2=N[O:2][CH2:4][CH2:3]C2)c1
broken C1–H5; formed O2–C4, C3–H5
activation energy 236 ± 4 kJ/mol   reaction energy -115 ± 4 kJ/mol

O=NC(C[CH:3]=[CH2:4])[CH2:1]c1scc[cH:2]1>>O=N[C@H]1C[CH2:3][CH2:4][C@H:2]2C=CSC2=[CH:1]1
broken C1–H5; formed C2–C4, C3–H5
activation energy 238 ± 4 kJ/mol   reaction energy -6 ± 4 kJ/mol